Calculated reactions, lowest barriers found (gas phase, electronic energies; relative to the pair in contact; products in contact; closed-shell steps only; from a machine-learned potential, ±0.7 kcal/mol)

CC(=O)OCP(C)C.[C-]#N
  CP(C)COC(C)([O-])C#N   ΔE 4 kcal/mol; barrier 10 kcal/mol
  C#N.C=C([O-])OCP(C)C   ΔE 12 kcal/mol; barrier 16 kcal/mol
  CC(=O)[O-].CP(C)CC#N   ΔE -32 kcal/mol; barrier 58 kcal/mol

* * *

COC(=O)CO.O=N[O-]
  CON=O.O=C([O-])CO   ΔE 0 kcal/mol; barrier 63 kcal/mol
  CO/C([O-])=C\ON=O.O   ΔE 29 kcal/mol; barrier 88 kcal/mol

* * *

CC(=O)OCCCl.[OH-]
  C=COC(C)=O.O.[Cl-]   ΔE -37 kcal/mol; barrier 5 kcal/mol
  CC(=O)OCCO.[Cl-]   ΔE -43 kcal/mol; barrier 9 kcal/mol

* * *

CC(=O)OC[N+](=O)[O-].O=N[O-]
  C=C([O-])OC[N+](=O)[O-].O=NO   ΔE 17 kcal/mol; barrier 17 kcal/mol
  CC(=O)OCON=O.O=N[O-]   ΔE 3 kcal/mol; barrier 26 kcal/mol

* * *

CC#CCC(=O)OC.C[S-]
  CC#C/C=C(\[O-])OC.CS   ΔE 2 kcal/mol; barrier 8 kcal/mol
  C/[C-]=C(/CC(=O)OC)SC   ΔE 12 kcal/mol; barrier 16 kcal/mol
  COC(=O)C/[C-]=C(/C)SC   ΔE 10 kcal/mol; barrier 17 kcal/mol
  COC(=O)CSC.[C-]#CC   ΔE 29 kcal/mol; barrier 47 kcal/mol

* * *

C=CCC(=O)OC.[CH2-]C#N
  C=CCC([O-])(CC#N)OC   ΔE -13 kcal/mol; barrier 3 kcal/mol
  C=CCC(=O)O[CH2-].CC#N   ΔE 21 kcal/mol; barrier 26 kcal/mol

* * *

C=CCOC(C)=O.[F-]
  C=CCOC(=C)[O-].F   ΔE -1 kcal/mol; barrier 0 kcal/mol

* * *

CC(=O)OCB(O)O.[N-]=[N+]=[N-]
  CC1(OCB(O)O)[N-]N=NO1   ΔE 27 kcal/mol; barrier 29 kcal/mol
  CC1(OCB(O)O)[N-]O1.N#N   ΔE 26 kcal/mol; barrier 49 kcal/mol
  CC(=O)O[B-](O)(O)CN=[N+]=[N-]   ΔE -17 kcal/mol; barrier 49 kcal/mol